Computed reactions, easiest found (gas phase, no zero-point energy; relative to the pair in contact; products in contact; from a machine-learned potential, ±0.6 kcal/mol)

Reactions of Brc1ccccn1.[F-]
* FC1C=CC=C(Br)[N-]1, activation energy 11.0 kcal/mol, ΔE = 8.1 kcal/mol
* Fc1ccccn1.[Br-], activation energy 14.9 kcal/mol, ΔE = -37.9 kcal/mol
* F.N#C/C=C\C=[C-]\Br, activation energy 63.5 kcal/mol, ΔE = 35.5 kcal/mol